Easiest reactions found, calculated (gas phase, electronic energies; products apart; from a machine-learned potential)

**O=C/C=C\C(O)OC(F)(F)F**

| product | barrier (kcal/mol) | reaction energy (kcal/mol) |
|---|---|---|
| O=C/C=C\C=O.OC(F)(F)F | 40.9 ± 0.8 | 8.5 ± 0.8 |
| C=CC=O.O=COC(F)(F)F | 64.5 ± 0.8 | 6.5 ± 0.8 |

* * *

**C=CC(F)(OC=O)C(=O)Cl**

| product | barrier (kcal/mol) | reaction energy (kcal/mol) |
|---|---|---|
| O=COC/C=C(\F)C(=O)Cl | 44.5 ± 0.7 | -0.5 ± 0.7 |
| C=CC(=O)F.O=CCl.[C-]#[O+] | 51.0 ± 0.7 | 6.8 ± 0.7 |
| C/C=C(/F)C(=O)Cl.O=C=O | 52.9 ± 0.7 | -21.8 ± 0.7 |
| C/C=C(\F)C(=O)Cl.O=C=O | 53.8 ± 0.7 | -24.5 ± 0.7 |
| C=C=C(F)C(=O)Cl.O=CO | 65.4 ± 0.7 | 27.9 ± 0.7 |
| C=C/C(F)=C(\O)Cl.O=C=O | 66.0 ± 0.7 | -4.8 ± 0.7 |

* * *

**O=C1CNN1C#CO**

| product | barrier (kcal/mol) | reaction energy (kcal/mol) |
|---|---|---|
| C=N.O=C=NC#CO | 34.8 ± 2.1 | -11.5 ± 0.6 |
| O=C1C[NH+]2C(O)=[C-]N12 | 48.2 ± 0.6 | 42.7 ± 0.6 |